Computed barriers and reaction energies (gas phase, no zero-point energy; relative to the pair in contact; products in contact; ±0.6 kcal/mol)

reactant: O=[N+]([O-])/C=C\[S:1][CH3:2].[Cl-:3]
product: O=[N+]([O-])/C=C\[S-:1].[CH3:2][Cl:3]
bonds: broken S1–C2; formed C2–Cl3
barrier: 31.1 kcal/mol
reaction energy: 17.9 kcal/mol

reactant: CS/C=[CH:1]\[N+:2](=O)[O-].[Cl-:3]
product: CS/C=[CH:1]/[Cl:3].O=[N:2][O-]
bonds: broken C1–N2; formed C1–Cl3
barrier: 56.9 kcal/mol
reaction energy: 26.2 kcal/mol